Calculated reactions, lowest barriers found (electronic energies, gas phase; relative to separate molecules; closed-shell steps only)

Start: C[C@@]1(C#N)C=CO[C@@H]1F

| product | barrier (kcal/mol) | reaction energy (kcal/mol) |
|---|---|---|
| C[C@@]1(C#N)C[C]O[C@@H]1F | 69.1 ± 0.6 | +43.2 ± 0.6 |
| CC1(C#N)CC=[O+][C-]1F | 71.1 ± 0.6 | +53.5 ± 2.1 |
| CC(F)/C(C#N)=C\C=O | 82.0 ± 0.7 | +5.4 ± 0.7 |
| C/C(=C/C=O)C(F)C#N | 87.7 ± 2.1 | +9.4 ± 0.7 |
| C[C@@H]1OC=C[C@]1(F)C#N | 91.1 ± 0.6 | +4.4 ± 0.6 |
| N#C[C@]12C[C@H]1CO[C@@H]2F | 91.2 ± 0.6 | +3.6 ± 0.6 |
| C=CC(C)(C#N)C(=O)F | 106.3 ± 0.7 | -6.8 ± 0.6 |

Start: C=C1CSP1C.OC#CC=S

| product | barrier (kcal/mol) | reaction energy (kcal/mol) |
|---|---|---|
| CP1SCC1CC(=C=O)C=S | 10.3 ± 0.8 | -61.7 ± 0.8 |
| CP1SCC1(C)C(=C=O)C=S | 13.2 ± 0.8 | -63.3 ± 0.8 |
| CP1SCC1CC(O)=C=C=S | 22.4 ± 0.8 | -47.4 ± 0.8 |